Calculated start, saddle point and product (electronic energies, gas phase; machine-learned potential, ±1.4 kcal/mol)

CN(O)C#CC(Cl)=C=O → CN=C=C(O)C(Cl)=C=O ([1,3] shift of a group)

Start (Å)
C 1.896 -0.976 0.991
N 1.454 -0.069 -0.061
O 2.185 1.160 0.068
C 0.133 0.161 -0.122
C -1.063 0.320 -0.248
C -2.448 0.515 -0.330
Cl -3.428 0.962 1.042
C -3.088 0.368 -1.483
O -3.640 0.241 -2.491
H 2.942 -1.212 0.826
H 1.299 -1.880 0.918
H 1.767 -0.526 1.976
H 2.618 1.241 -0.787

Saddle point (Å), 40.4 kcal/mol above the start
C 1.980 -1.379 0.818
N 1.169 -0.944 -0.310
O 1.399 1.368 -0.184
C 0.010 -0.522 -0.157
C -1.036 0.173 -0.072
C -2.274 0.739 -0.155
Cl -3.227 1.311 1.187
C -2.796 0.917 -1.381
O -3.215 1.055 -2.443
H 3.023 -1.208 0.570
H 1.828 -2.450 0.955
H 1.719 -0.846 1.729
H 2.047 2.088 -0.256

Product (Å), -41.7 kcal/mol from the start
C 1.655 -1.941 0.679
N 1.208 -1.075 -0.409
O 0.586 2.306 -0.139
C 0.605 -0.036 -0.209
C -0.082 1.097 -0.176
C -1.533 1.072 -0.245
Cl -2.503 1.661 1.079
C -2.147 0.647 -1.334
O -2.668 0.248 -2.289
H 2.733 -2.050 0.602
H 1.206 -2.921 0.536
H 1.388 -1.550 1.660
H 0.179 2.847 0.545

Changing bonds at start, saddle and product (Å; atoms numbered as listed): N2-O3 1.44, 2.33, 3.45; O3-C5 3.37, 2.71, 1.38